Lowest calculated barriers found (electronic energies, gas phase; relative to separate molecules; products apart, ions in contact; closed-shell steps only)

Reactant: N#CC(Cl)C1CC1
Product: N#C/C=C\CCCl
Reaction energy: -53 ± 2 kJ/mol
Barrier: 259 ± 9 kJ/mol

Reactant: N#CC(Cl)C1CC1
Product: N#C/C=C/CCCl
Reaction energy: -49 ± 2 kJ/mol
Barrier: 271 ± 2 kJ/mol

Reactant: N#CC(Cl)C1CC1
Product: C=CCC(Cl)C#N
Reaction energy: -22 ± 2 kJ/mol
Barrier: 293 ± 9 kJ/mol

Reactant: N#CC(Cl)C1CC1
Product: Cl.N#CC=C1CC1
Reaction energy: 93 ± 2 kJ/mol
Barrier: 297 ± 9 kJ/mol

Reactant: N#CC(Cl)C1CC1
Product: ClC1(C2CC2)C=N1
Reaction energy: 152 ± 2 kJ/mol
Barrier: 343 ± 9 kJ/mol

Reactant: N#CC(Cl)C1CC1
Product: N#C[C@@H]1C[C@H]1CCl
Reaction energy: -22 ± 2 kJ/mol
Barrier: 345 ± 2 kJ/mol

Reactant: N#CC(Cl)C1CC1
Product: C1=CC1.N=C=CCl
Reaction energy: 334 ± 2 kJ/mol
Barrier: 378 ± 2 kJ/mol

Reactant: N#CC(Cl)C1CC1
Product: N=C1[C@@H](Cl)[C@H]2C[C@@H]12
Reaction energy: 72 ± 2 kJ/mol
Barrier: 430 ± 2 kJ/mol

---

Reactant: CO/C([O-])=N/COC(C)=O
Product: C=O.COC(=O)/N=C(/C)[O-]
Reaction energy: 34 ± 3 kJ/mol
Barrier: 98 ± 3 kJ/mol

---

Reactant: CC1=C(Cl)OC(=O)CC1
Product: CC(CC=C=O)C(=O)Cl
Reaction energy: 45 ± 3 kJ/mol
Barrier: 282 ± 3 kJ/mol

Reactant: CC1=C(Cl)OC(=O)CC1
Product: C/C(=C/CC=O)C(=O)Cl
Reaction energy: 48 ± 3 kJ/mol
Barrier: 310 ± 3 kJ/mol

Reactant: CC1=C(Cl)OC(=O)CC1
Product: CC(=O)/C=C(/C)C(=O)Cl
Reaction energy: 26 ± 3 kJ/mol
Barrier: 410 ± 3 kJ/mol

---

Reactant: C#CCCC(=O)/C=C(/[O-])COC
Product: C#CC/C=C(\[O-])CC(=O)COC
Reaction energy: 70 ± 2 kJ/mol
Barrier: 290 ± 2 kJ/mol

Reactant: C#CCCC(=O)/C=C(/[O-])COC
Product: COCC(=O)C1CC1=O.[CH-]=C=C
Reaction energy: 326 ± 2 kJ/mol
Barrier: 375 ± 2 kJ/mol

---

Reactant: COC1=CN2OC2C1
Product: C=C(/C=N\C=O)OC
Reaction energy: -167 ± 2 kJ/mol
Barrier: 62 ± 9 kJ/mol

Reactant: COC1=CN2OC2C1
Product: CO[C@@]12C=N[C@@H](C1)O2
Reaction energy: -64 ± 2 kJ/mol
Barrier: 72 ± 9 kJ/mol

---

Reactant: C=CNC=O.CO/C=C(/C)Cl
Product: CO[C@@H](C/C=N\C=O)[C@H](C)Cl
Reaction energy: -65 ± 3 kJ/mol
Barrier: 201 ± 3 kJ/mol

Reactant: C=CNC=O.CO/C=C(/C)Cl
Product: C=CNC(=O)[C@@H](OC)[C@@H](C)Cl
Reaction energy: -125 ± 3 kJ/mol
Barrier: 318 ± 3 kJ/mol